Lowest calculated barriers found (electronic energies, gas phase; relative to separate molecules; products apart, ions in contact; closed-shell steps only; machine-learned potential)

N=CNC1C(=N)C1=C=O
- N=C/[NH+]=C/C(=N)C#C[O-]: activation energy 97 ± 3 kJ/mol; energy change +51 ± 3 kJ/mol
- N=C/N=C/C(=N)C=C=O: activation energy 102 ± 3 kJ/mol; energy change -126 ± 3 kJ/mol
- N=C/N=C/C(N)=C=C=O: activation energy 164 ± 3 kJ/mol; energy change -95 ± 3 kJ/mol
- N=C/N=C\C(=N)C#CO: activation energy 204 ± 3 kJ/mol; energy change +53 ± 3 kJ/mol
- N=C/N=C/C=C=O.[C-]#[NH+]: activation energy 290 ± 3 kJ/mol; energy change -4 ± 3 kJ/mol
- N=C1[C@H]2C(=O)N=CN[C@@H]12: activation energy 292 ± 3 kJ/mol; energy change -109 ± 3 kJ/mol

* * *

CC/N=C(/CF)PC
- CCN/C(=C/F)PC: activation energy 260 ± 2 kJ/mol; energy change +19 ± 2 kJ/mol
- C.C=N/C(CF)=P/C: activation energy 288 ± 2 kJ/mol; energy change +86 ± 2 kJ/mol
- C=C(/N=C/C)PC.F: activation energy 353 ± 3 kJ/mol; energy change +27 ± 2 kJ/mol

* * *

CN=C=C(O)O.NCC(O)(P)Br
- C[NH+]=C=C(O)O.NCC(=O)P.[Br-]: activation energy 7 ± 4 kJ/mol; energy change -101 ± 4 kJ/mol
- CN[C]C(=O)O.NCC(=O)[PH3+].[Br-]: activation energy 23 ± 4 kJ/mol; energy change -63 ± 4 kJ/mol
- C/N=C/C(O)(O)PC(O)(Br)CN: activation energy 81 ± 4 kJ/mol; energy change -210 ± 4 kJ/mol

* * *

C=C1CN1NC.C[C@H]1N=N[C@H]1Cl
- CNN1C[C@@]1(C)N1N=C(Cl)[C@H]1C: activation energy 125 ± 4 kJ/mol; energy change -164 ± 4 kJ/mol

* * *

C=C(Cl)/C(=C/O)NC
- C=C(Cl)/C(=C/[O-])[NH2+]C: activation energy 65 ± 2 kJ/mol; energy change +58 ± 2 kJ/mol
- CNC1=C(Cl)CC1O: activation energy 146 ± 2 kJ/mol; energy change +32 ± 2 kJ/mol
- CN/C(C=O)=C(/C)Cl: activation energy 307 ± 9 kJ/mol; energy change -26 ± 2 kJ/mol

* * *

CC1=C2C[SiH2]C(C2)C(C)=C1C
- C=C1C[C@H]2[SiH2][C@@]2(C)C(C)=C1C: activation energy 179 ± 9 kJ/mol; energy change +35 ± 3 kJ/mol
- CC1=C(C)[C@H](C)[C@H]2C=C1C[SiH2]2: activation energy 302 ± 3 kJ/mol; energy change +182 ± 9 kJ/mol
- CC1=C(C)[C@@]2(C)[C@H]3C[C@@H]1[SiH2][C@H]32: activation energy 331 ± 9 kJ/mol; energy change -70 ± 3 kJ/mol
- CC1=C(C)C2(C)C[SiH2]C2=C1C: activation energy 355 ± 3 kJ/mol; energy change -14 ± 3 kJ/mol

* * *

C=C1CNB1CC
- C=C=C.CCB=N: activation energy 245 ± 2 kJ/mol; energy change +129 ± 2 kJ/mol
- C=C(BCC)C=N: activation energy 303 ± 2 kJ/mol; energy change +111 ± 2 kJ/mol
- C=CCN=BCC: activation energy 344 ± 2 kJ/mol; energy change +9 ± 2 kJ/mol

* * *

CC1CCCCN1CO
- C=O.CC1CCCCN1: activation energy 161 ± 3 kJ/mol; energy change +77 ± 3 kJ/mol
- CCCCC/C=N\CO: activation energy 379 ± 9 kJ/mol; energy change +61 ± 3 kJ/mol
- C.OCN1C=CCCC1: activation energy 434 ± 3 kJ/mol; energy change +69 ± 3 kJ/mol